Retro-[2+1] cycloaddition, calculated reaction energy (electronic energies, gas phase; products apart; ±0.6 kcal/mol)

reaction energy in kcal/mol
C=C(C)N1C(=O)C1CC>>C=C(C)/N=C/CC.[C-]#[O+]  -13.3
CC[C@@H](CF)[C@@H]1CC1=N>>C=CC(CC)CF.[C-]#[NH+]  +9.2
CC/C(Br)=N/N1CO1>>C=O.CCC(Br)=[N+]=[N-]  -13.3
CC1(C)O/C1=N\C=C=S>>CC(C)=O.[C-]#[N+]C=C=S  +5.1